Calculated reactions, lowest barriers found (gas phase, electronic energies; reactants and products apart)

reaction, reaction energy, barrier (kJ/mol)
CC(Br)c1ccncc1.c1cc[nH]c1 -> C[C@@H](Br)C1=C[C@@H]2N=C[C@H]1[C@@H]1C=CN[C@@H]12 | 57 ± 4 | 162 ± 4
CC(Br)c1ccncc1.c1cc[nH]c1 -> CC(Br)C1(c2cc[nH]c2)C=CNC=C1 | 23 ± 4 | 276 ± 4
C=C/C=C/OC.CC(Cl)Br -> C/C=C\[C@@H](OC)[C@](C)(Cl)Br | -80 ± 3 | 212 ± 3
C=C/C=C/OC.CC(Cl)Br -> CO[C@@H](/C=C\CBr)[C@H](C)Cl | -87 ± 3 | 231 ± 3
C=C/C=C/OC.CC(Cl)Br -> COC/C=C\CC(C)(Cl)Br | -72 ± 3 | 245 ± 9
C=C/C=C/OC.CC(Cl)Br -> COC/C=C\CCC(Cl)Br | -57 ± 3 | 267 ± 9
C=C/C=C/OC.CC(Cl)Br -> CO/C=C/CCC(C)(Cl)Br | -93 ± 3 | 342 ± 3
C=C/C=C/OC.CC(Cl)Br -> C=C[C@@H](COC)[C@](C)(Cl)Br | -62 ± 3 | 401 ± 3
CO.COC(=O)CCBr -> COC(O)(CCBr)OC | 1 ± 3 | 161 ± 3
CO.COC(=O)CCBr -> Br.COCCC(=O)OC | 16 ± 3 | 215 ± 3
CO.COC(=O)CCBr -> CCBr.COC(=O)OC | -27 ± 3 | 332 ± 3
C/C(=N/S)C1(O)CC1 -> CCC(=O)/C(C)=N\S | -75 ± 2 | 147 ± 2
C/C(=N/S)C1(O)CC1 -> CC#[N+][S-].OC1CC1 | 110 ± 2 | 259 ± 2
C/C(=N/S)C1(O)CC1 -> CC(N=S)C1(O)CC1 | 71 ± 9 | 300 ± 9
C/C(=N/S)C1(O)CC1 -> CC1(NS)OC12CC2 | 86 ± 2 | 317 ± 2
C/C(=N/S)C1(O)CC1 -> C/C(=N/S)C1=CC1.O | 147 ± 2 | 347 ± 2
BC.CCBr -> CBCCBr.[H][H] | 10 ± 1 | 96 ± 1
BC.CCBr -> CBC(C)Br.[H][H] | 11 ± 1 | 96 ± 1
BC.CCBr -> BCCBr.C | -3 ± 1 | 130 ± 2
C=C=CN(C)C=S -> C=C1C=[N+](C)C1[S-] | 101 ± 2 | 174 ± 2
C=C=CN(C)C=S -> C#CCS/C=N/C | 45 ± 2 | 176 ± 2
C=C=CN(C)C=S -> C#CC.CN=C=S | 37 ± 2 | 250 ± 2
C=C=CN(C)C=S -> C=C(C)/C=N/C=S | -66 ± 2 | 364 ± 2
C=C=CN(C)C=S -> CN1C=CCC1=S | -152 ± 2 | 411 ± 2